Lowest calculated barriers found (gas phase, electronic energies; products in contact; closed-shell steps only)

# [O-]/C(=C/c1cccs1)COC(F)(F)F
- O/C(=C/OC(F)(F)F)[CH-]c1cccs1: Ea = 46.5 ± 1.0 kcal/mol, ΔE 22.6 ± 1.0 kcal/mol  ([1,3] hydrogen shift)
- O/C(=[C-]/c1cccs1)COC(F)(F)F: Ea = 60.4 ± 1.0 kcal/mol, ΔE 34.8 ± 1.0 kcal/mol  ([1,3] hydrogen shift)
- FC1(F)OC/C(=C\c2cccs2)O1.[F-]: Ea = 65.0 ± 1.0 kcal/mol, ΔE 36.0 ± 1.0 kcal/mol  (loss of fluoride)
- O/C(=C/c1[c-]ccs1)COC(F)(F)F: Ea = 86.7 ± 1.0 kcal/mol, ΔE 42.6 ± 1.0 kcal/mol  ([1,5] hydrogen shift)
- FC(F)(F)OCC1(c2cccs2)[CH-]O1: Ea = 91.8 ± 2.2 kcal/mol, ΔE 63.8 ± 1.0 kcal/mol


# C=C([O-])Cc1ccccc1
- O=C1CC2=C[CH-]C=CC2C1: Ea = 33.9 ± 0.5 kcal/mol, ΔE 23.9 ± 0.5 kcal/mol  (ring closure (ring of 5))
- CC(=O)Cc1[c-]cccc1: Ea = 34.2 ± 0.4 kcal/mol, ΔE 27.0 ± 0.4 kcal/mol  ([1,5] hydrogen shift)
- C=C(O)[CH-]c1ccccc1: Ea = 40.5 ± 0.4 kcal/mol, ΔE 14.3 ± 0.4 kcal/mol  ([1,3] hydrogen shift)
- O=C1CC2(C=C[CH-]C=C2)C1: Ea = 43.0 ± 0.5 kcal/mol, ΔE 39.5 ± 0.5 kcal/mol  (ring closure (ring of 4))
- C/C([O-])=C\c1ccccc1: Ea = 56.4 ± 0.4 kcal/mol, ΔE -8.7 ± 0.4 kcal/mol  ([1,3] hydrogen shift)
- C=C([CH2-])Oc1ccccc1: Ea = 58.9 ± 0.4 kcal/mol, ΔE 37.2 ± 0.4 kcal/mol  ([1,3] shift of a group)
- C#C[O-].C=C1C=CC=CC1: Ea = 59.5 ± 0.5 kcal/mol, ΔE 51.6 ± 0.5 kcal/mol
- O=C1C[C-]2C=CC(C=C2)C1: Ea = 59.7 ± 0.4 kcal/mol, ΔE 52.1 ± 0.4 kcal/mol  (ring closure (ring of 7))
- O=C1CC2=CC(C=C[CH-]2)C1: Ea = 67.8 ± 0.4 kcal/mol, ΔE 59.0 ± 0.4 kcal/mol  (ring closure (ring of 6))
- C=C(O)Cc1c[c-]ccc1: Ea = 79.6 ± 0.4 kcal/mol, ΔE 40.9 ± 0.4 kcal/mol  (hydrogen shift)
- [CH-]=C(O)Cc1ccccc1: Ea = 90.4 ± 0.5 kcal/mol, ΔE 42.3 ± 0.4 kcal/mol  ([1,3] hydrogen shift)


# CC(=O)N/C=C(\[O-])CN
- C/C([O-])=N/C=C(\O)CN: Ea = 12.9 ± 0.6 kcal/mol, ΔE 1.9 ± 0.6 kcal/mol  ([1,4] hydrogen shift)
- CC(=O)O/C(=C\[NH-])CN: Ea = 48.1 ± 0.7 kcal/mol, ΔE 31.8 ± 0.6 kcal/mol  ([1,4] shift of a group)
- CC(=O)N/C=C(\O)[CH-]N: Ea = 57.3 ± 0.6 kcal/mol, ΔE 39.4 ± 0.6 kcal/mol  ([1,3] hydrogen shift)
- CC([O-])/N=C/C(=O)CN: Ea = 59.7 ± 0.6 kcal/mol, ΔE 32.2 ± 0.6 kcal/mol  ([1,2] hydrogen shift)
- C.NCc1cnc([O-])o1: Ea = 69.1 ± 0.7 kcal/mol, ΔE 1.5 ± 0.7 kcal/mol  (loss of methane)
- C.NC/C([O-])=C/N=C=O: Ea = 90.3 ± 0.6 kcal/mol, ΔE 11.3 ± 0.6 kcal/mol  (loss of methane)


# CS(=O)/C=C(\[O-])Cc1ccco1
- C=C(/C=S(\C)[O-])Oc1ccco1: Ea = 68.3 ± 0.9 kcal/mol, ΔE 37.1 ± 0.8 kcal/mol  ([1,3] shift of a group)
- C=C1OC=CC1O/[C-]=C\S(C)=O: Ea = 83.9 ± 0.8 kcal/mol, ΔE 69.2 ± 0.8 kcal/mol  ([2,3] sigmatropic shift)
- CS([O-])=C=C(O)Cc1ccco1: Ea = 97.5 ± 0.9 kcal/mol, ΔE 30.4 ± 0.9 kcal/mol


# CC(=O)NC/C([O-])=C/OC(C)=O
- CC(=O)O/C=C(\O)C/N=C(/C)[O-]: Ea = 11.0 ± 0.8 kcal/mol, ΔE 8.8 ± 0.8 kcal/mol  ([1,4] hydrogen shift)
- CC(=O)NC/C(=C/[O-])OC(C)=O: Ea = 16.8 ± 0.9 kcal/mol, ΔE 4.9 ± 0.8 kcal/mol  ([1,4] shift of a group)
- C=C([O-])O/C=C(\O)CNC(C)=O: Ea = 20.8 ± 0.8 kcal/mol, ΔE 15.3 ± 0.8 kcal/mol  ([1,6] hydrogen shift)
- C=N.CC(=O)O/[C-]=C\OC(C)=O: Ea = 73.2 ± 0.8 kcal/mol, ΔE 63.9 ± 0.8 kcal/mol
- CC(=O)NC/C(O)=[C-]/OC(C)=O: Ea = 98.8 ± 0.9 kcal/mol, ΔE 42.5 ± 0.9 kcal/mol


# [O-]/C(=C\Oc1ccccc1)COc1ccccc1
- O/C(=C\Oc1ccccc1)[CH-]Oc1ccccc1: Ea = 48.1 ± 0.7 kcal/mol, ΔE 32.4 ± 0.7 kcal/mol  ([1,3] hydrogen shift)


# C/C([O-])=C\Cc1ccccc1
- [CH2-]/C(O)=C\Cc1ccccc1: Ea = 46.8 ± 0.4 kcal/mol, ΔE 25.4 ± 0.5 kcal/mol  ([1,3] hydrogen shift)
- C/C(O)=C\Cc1[c-]cccc1: Ea = 48.8 ± 0.4 kcal/mol, ΔE 41.1 ± 0.5 kcal/mol  (hydrogen shift)
- CC(=O)/C=C\C1C=C[CH-]C=C1: Ea = 56.6 ± 0.5 kcal/mol, ΔE 36.0 ± 0.4 kcal/mol  ([1,2] hydrogen shift)
- C/C(O)=[C-]\Cc1ccccc1: Ea = 57.3 ± 0.5 kcal/mol, ΔE 37.0 ± 0.4 kcal/mol  ([1,3] hydrogen shift)


# C[Si](C)(C)/C=C(\[O-])CF
- C[Si](C)(C)/C=C(\O)[CH-]F: Ea = 53.1 ± 0.7 kcal/mol, ΔE 34.3 ± 0.6 kcal/mol  ([1,3] hydrogen shift)
- C.C[Si](C)=C/C([O-])=C\F: Ea = 95.9 ± 0.6 kcal/mol, ΔE 59.6 ± 0.7 kcal/mol  (loss of methane)